Computed reactions, easiest found (gas phase, electronic energies; relative to separate molecules; products apart, ions in contact; closed-shell steps only; from a machine-learned potential)

{
  "reactant": "N#CC(N)(C=O)Cc1ccc(N)cc1",
  "reactions_kj_mol": [
    {
      "product": "N#C[C@@]1(N)CC2=CCC(N)=C[C@H]2C1=O",
      "barrier": 317,
      "reaction_energy": 45,
      "error": 4
    }
  ]
}

---

{
  "reactant": "CCN(O)P(C)NC",
  "reactions_kj_mol": [
    {
      "product": "C/N=P/C.CCNO",
      "barrier": 208,
      "reaction_energy": 153,
      "error": 2
    },
    {
      "product": "CCN=P(C)(O)NC",
      "barrier": 215,
      "reaction_energy": -227,
      "error": 9,
      "type": "[1,2] shift of a group"
    },
    {
      "product": "C/C=N\\P(C)NC.O",
      "barrier": 291,
      "reaction_energy": -94,
      "error": 2,
      "type": "loss of water"
    },
    {
      "product": "C=C.CNP(C)NO",
      "barrier": 312,
      "reaction_energy": 102,
      "error": 2,
      "type": "loss of ethylene"
    }
  ]
}

---

{
  "reactant": "CN1SC1(F)F.N=C1CCBS1",
  "reactions_kj_mol": [
    {
      "product": "CN1[S+]([BH-]2CCC(=N)S2)C1(F)F",
      "barrier": -1,
      "reaction_energy": -7,
      "error": 4,
      "type": "addition"
    }
  ]
}

---

{
  "reactant": "C=C(C)C(O)=S.C[C@@]12C[C@@H]1C2=N",
  "reactions_kj_mol": [
    {
      "product": "C=C(C)C(=O)SC(=N)[C@H]1C[C@@H]1C",
      "barrier": 110,
      "reaction_energy": -204,
      "error": 4
    }
  ]
}

---

{
  "reactant": "COc1ccc(C(C)(N)C#N)cc1",
  "reactions_kj_mol": [
    {
      "product": "COC1=CC[C@@]2(C=C1)N[C@]2(C)C#N",
      "barrier": 373,
      "reaction_energy": 166,
      "error": 9
    },
    {
      "product": "COC1=C[C@@H]2N[C@@](C)(C#N)C2=CC1",
      "barrier": 455,
      "reaction_energy": 190,
      "error": 4
    }
  ]
}

---

{
  "reactant": "C=CC(N)(C#N)CC(F)(F)F",
  "reactions_kj_mol": [
    {
      "product": "C=CC(=N)CC(F)(F)F.[C-]#[NH+]",
      "barrier": 209,
      "reaction_energy": 132,
      "error": 3
    },
    {
      "product": "C=[C-]C([NH3+])(C#N)CC(F)(F)F",
      "barrier": 306,
      "reaction_energy": 304,
      "error": 3,
      "type": "[1,3] hydrogen shift"
    },
    {
      "product": "C[C@@H]1N[C@@]1(C#N)CC(F)(F)F",
      "barrier": 316,
      "reaction_energy": 20,
      "error": 3
    },
    {
      "product": "C=CC(N)(C#N)C=C(F)F.F",
      "barrier": 319,
      "reaction_energy": 129,
      "error": 3,
      "type": "loss of hydrogen fluoride"
    }
  ]
}

---

{
  "reactant": "N[C@@]1(S)CN[C@@]1(N)Cl",
  "reactions_kj_mol": [
    {
      "product": "NC1(S)CNC1=[NH2+].[Cl-]",
      "barrier": 18,
      "reaction_energy": 12,
      "error": 2,
      "type": "dissociation"
    },
    {
      "product": "N[C@@]1(Cl)NC[C@@]1([NH3+])[S-]",
      "barrier": 130,
      "reaction_energy": 64,
      "error": 2,
      "type": "[1,3] hydrogen shift"
    },
    {
      "product": "N=C1CNC1(N)Cl.S",
      "barrier": 204,
      "reaction_energy": 83,
      "error": 2,
      "type": "loss of hydrogen sulfide"
    },
    {
      "product": "N=C(Cl)C(N)(S)CN",
      "barrier": 240,
      "reaction_energy": -29,
      "error": 2
    }
  ]
}

---

{
  "reactant": "COC#COC.O=C(Br)C1CP1",
  "reactions_kj_mol": [
    {
      "product": "CO/C=C(\\OC)O/C(Br)=C1\\CP1",
      "barrier": 167,
      "reaction_energy": -72,
      "error": 4,
      "type": "addition"
    }
  ]
}

---

{
  "reactant": "CC(N)C(F)F.N=C/C(O)=C/S",
  "reactions_kj_mol": [
    {
      "product": "C[C@@H](N)C(F)(F)[C@@H](S)/C(O)=C\\N",
      "barrier": 219,
      "reaction_energy": -78,
      "error": 9,
      "type": "addition"
    }
  ]
}

---

{
  "reactant": "CC(=N)CSF.SC1=NS1",
  "reactions_kj_mol": [
    {
      "product": "CC(N)(CSF)N1SC1=S",
      "barrier": -26,
      "reaction_energy": -116,
      "error": 3,
      "type": "addition"
    }
  ]
}

---

{
  "reactant": "CC(CCl)/C(O)=C/NCS",
  "reactions_kj_mol": [
    {
      "product": "CC(CCl)/C(O)=C/[NH2+]C[S-]",
      "barrier": 131,
      "reaction_energy": 78,
      "error": 3,
      "type": "[1,3] hydrogen shift"
    },
    {
      "product": "C[C@@H](CCl)[C@@H](O)/C=[NH+]\\C[S-]",
      "barrier": 147,
      "reaction_energy": 99,
      "error": 3,
      "type": "[1,5] hydrogen shift"
    },
    {
      "product": "C=N/C=C(\\O)C(C)CCl.S",
      "barrier": 199,
      "reaction_energy": 53,
      "error": 3,
      "type": "loss of hydrogen sulfide"
    },
    {
      "product": "C[C@@H](CCl)[C@@]1(O)CNCS1",
      "barrier": 237,
      "reaction_energy": -60,
      "error": 3
    },
    {
      "product": "C=C(C)/C(O)=C/NCS.Cl",
      "barrier": 269,
      "reaction_energy": 68,
      "error": 3,
      "type": "loss of hydrogen chloride"
    }
  ]
}

---

{
  "reactant": "C1=C2CP12",
  "reactions_kj_mol": [
    {
      "product": "C=C1C=P1",
      "barrier": 68,
      "reaction_energy": -101,
      "error": 8,
      "type": "ring opening"
    },
    {
      "product": "C1=C2C=[PH]12",
      "barrier": 147,
      "reaction_energy": 53,
      "error": 1,
      "type": "[1,2] hydrogen shift"
    },
    {
      "product": "C1=CP=C1",
      "barrier": 231,
      "reaction_energy": -59,
      "error": 8
    }
  ]
}